Calculated reaction energies (electronic energies, gas phase; reactants and products apart)

product, reaction energy (kcal/mol)

**C#CC(C=C=N)/C=N/C**
C=N[C@@H]1C(=C)[C@@H]1C=C=N	+5.7 ± 0.6
C#C.C/N=C/C=C\C#N	-3.0 ± 0.6
C#CC(/C=N/C)CC#N	-27.4 ± 0.6

* * *

**CC(F)ON=C=N**
CC(=O)F.N#CN	-52.0 ± 0.5
CC=O.N#CNF	+25.7 ± 0.5
CC(F)ON1C=N1	+38.0 ± 0.5
NC1=NOC(F)C1	-28.0 ± 0.5

* * *

**O=C(Cl)C(P)(CF)N=C=S**
N#CS.O=C(Cl)C(=P)CF	+22.6 ± 0.7
N#CS.O=C(Cl)/C(P)=C\F	+24.7 ± 0.7
O=C(Cl)/C(CF)=N/C(P)=S	+15.3 ± 0.7
N=C=S.O=C(Cl)C(=P)CF	+14.2 ± 0.7
O=C=C(CF)N=C=S.PCl	+21.6 ± 0.7
O[C@@]1(Cl)P[C@@]1(CF)N=C=S	+16.9 ± 0.7
FCC1(Cl)OC(=S)N=C1P	+7.4 ± 0.7
O=CC(CF)(N=C=S)PCl	-8.6 ± 0.7

* * *

**COC(C)CS.N/C(=C/F)CO**
CO[C@@H](C)CS[C@H](F)[C@H](N)CO	-22.2 ± 0.8

* * *

**CC(C)/C=N/SCS**
C=S.CC(C)CN=S	+45.7 ± 2.1
CC(C)/C=N\CSS	-3.4 ± 0.6

* * *

**C=CC/N=C(\C)CN=N**
C=CCNC(=C)C.N#N	-53.7 ± 0.6
C=CCN1CC1C.N#N	-37.9 ± 0.6